Calculated reaction energies (gas phase, no zero-point energy; products apart; closed-shell steps only)

Reactant: O=C(CB(O)O)NCS
Product: OB(O)C/C(O)=N\CS
Reaction energy: 13.6 ± 0.6 kcal/mol

Reactant: O=C(CB(O)O)NCS
Product: C=S.NC(=O)CB(O)O
Reaction energy: 19.6 ± 0.6 kcal/mol

Reactant: O=C(CB(O)O)NCS
Product: O=C(CB(O)O)[NH2+]C[S-]
Reaction energy: 48.9 ± 0.6 kcal/mol

Reactant: O=C(CB(O)O)NCS
Product: C=N.O=C(S)CB(O)O
Reaction energy: 32.4 ± 0.6 kcal/mol

Reactant: O=C(CB(O)O)NCS
Product: C=NC(=O)CB(O)O.S
Reaction energy: 28.4 ± 0.6 kcal/mol

Reactant: O=C(CB(O)O)NCS
Product: OB(O)/C=C(\O)NCS
Reaction energy: 15.4 ± 0.6 kcal/mol

Reactant: O=C(CB(O)O)NCS
Product: CB(O)O.O=C=NCS
Reaction energy: 24.3 ± 0.6 kcal/mol

* * *

Reactant: CNC(=O)CS(C)=O
Product: CN/C([O-])=C\[S+](C)O
Reaction energy: 27.3 ± 0.6 kcal/mol

Reactant: CNC(=O)CS(C)=O
Product: C/N=C(/O)CS(C)=O
Reaction energy: 18.3 ± 0.6 kcal/mol

Reactant: CNC(=O)CS(C)=O
Product: [CH2-][S+](O)CC(=O)NC
Reaction energy: 30.3 ± 0.6 kcal/mol

Reactant: CNC(=O)CS(C)=O
Product: CN=C=O.[CH2-][S+](C)O
Reaction energy: 49.2 ± 0.6 kcal/mol

Reactant: CNC(=O)CS(C)=O
Product: CN/C(O)=C\S(C)=O
Reaction energy: 25.4 ± 0.6 kcal/mol

Reactant: CNC(=O)CS(C)=O
Product: [CH2-][S+](C)OC(=O)NC
Reaction energy: 23.9 ± 0.6 kcal/mol

* * *

Reactant: C/C(Cl)=C(\C)C(C)(O)Br
Product: Br.CC(=O)/C(C)=C(/C)Cl
Reaction energy: 8.1 ± 0.7 kcal/mol

Reactant: C/C(Cl)=C(\C)C(C)(O)Br
Product: C/C(O)=C(\C)C(C)(Cl)Br
Reaction energy: 1.3 ± 0.6 kcal/mol

Reactant: C/C(Cl)=C(\C)C(C)(O)Br
Product: Br.C=C(Cl)/C(C)=C(/C)O
Reaction energy: 17.6 ± 0.7 kcal/mol

Reactant: C/C(Cl)=C(\C)C(C)(O)Br
Product: C=C=C(C)C(C)(O)Br.Cl
Reaction energy: 26.7 ± 0.6 kcal/mol

Reactant: C/C(Cl)=C(\C)C(C)(O)Br
Product: C[C@H](Cl)[C@]1(C)O[C@@]1(C)Br
Reaction energy: 8.1 ± 0.6 kcal/mol

Reactant: C/C(Cl)=C(\C)C(C)(O)Br
Product: C=C(Br)/C(C)=C(/C)Cl.O
Reaction energy: 16.2 ± 0.6 kcal/mol

* * *

Reactant: CB(CO)CN=O
Product: C=NOB(C)CO
Reaction energy: -42.0 ± 0.5 kcal/mol

Reactant: CB(CO)CN=O
Product: CB(/C=N\O)CO
Reaction energy: -12.7 ± 0.5 kcal/mol

Reactant: CB(CO)CN=O
Product: CB(/C=N/O)CO
Reaction energy: -17.0 ± 0.5 kcal/mol

* * *

Reactant: CCC(Cl)N(O)S
Product: CCC(Cl)N=S.O
Reaction energy: -7.1 ± 2.1 kcal/mol

Reactant: CCC(Cl)N(O)S
Product: CC/C(Cl)=N/S.O
Reaction energy: -30.4 ± 0.5 kcal/mol

Reactant: CCC(Cl)N(O)S
Product: CCC(O)N(S)Cl
Reaction energy: -7.1 ± 0.5 kcal/mol

Reactant: CCC(Cl)N(O)S
Product: CCC(Cl)N=O.S
Reaction energy: 16.0 ± 0.5 kcal/mol

Reactant: CCC(Cl)N(O)S
Product: CC(CCl)N(O)S
Reaction energy: 3.4 ± 0.5 kcal/mol

* * *

Reactant: C#C/C(C)=C1\CCN(N)C1
Product: C=C=C(C)C1=CCN(N)C1
Reaction energy: -0.7 ± 0.7 kcal/mol

* * *

Reactant: COCC(=O)NCOc1ccccc1
Product: COC.O=C=NCOc1ccccc1
Reaction energy: 23.0 ± 1.0 kcal/mol

* * *

Reactant: C=C1COC(S)C1(O)O
Product: C=C(CO)C(O)(O)C=S
Reaction energy: 8.4 ± 0.6 kcal/mol

Reactant: C=C1COC(S)C1(O)O
Product: C=C1COC(S)C1=O.O
Reaction energy: 6.8 ± 0.6 kcal/mol

Reactant: C=C1COC(S)C1(O)O
Product: CC(COC=S)=C(O)O
Reaction energy: -0.5 ± 0.7 kcal/mol

Reactant: C=C1COC(S)C1(O)O
Product: C=C(C)C(O)(O)C(=O)S
Reaction energy: -11.6 ± 0.6 kcal/mol

Reactant: C=C1COC(S)C1(O)O
Product: C=C(COCS)C(=O)O
Reaction energy: -8.7 ± 0.6 kcal/mol

Reactant: C=C1COC(S)C1(O)O
Product: C=CCOC(S)C(=O)O
Reaction energy: -2.6 ± 0.6 kcal/mol

* * *

Reactant: CN(C)C1NC(=O)NC1=O
Product: C[NH+](C)C1N=C([O-])NC1=O
Reaction energy: 26.5 ± 0.7 kcal/mol

Reactant: CN(C)C1NC(=O)NC1=O
Product: CN(C)C1NC(O)=NC1=O
Reaction energy: 18.3 ± 0.7 kcal/mol

Reactant: CN(C)C1NC(=O)NC1=O
Product: CN(C)C1NC(=O)N=C1O
Reaction energy: 16.7 ± 0.7 kcal/mol

Reactant: CN(C)C1NC(=O)NC1=O
Product: CN(C)C1N=C(O)NC1=O
Reaction energy: 17.9 ± 0.7 kcal/mol

Reactant: CN(C)C1NC(=O)NC1=O
Product: C[N+]1(C)C(=O)NC1C(=N)[O-]
Reaction energy: 56.1 ± 0.7 kcal/mol

Reactant: CN(C)C1NC(=O)NC1=O
Product: C=NC.O=c1[nH]cc(O)[nH]1
Reaction energy: 41.5 ± 0.7 kcal/mol

Reactant: CN(C)C1NC(=O)NC1=O
Product: CN(C)C(N)C(=O)N=C=O
Reaction energy: 28.0 ± 0.7 kcal/mol

Reactant: CN(C)C1NC(=O)NC1=O
Product: CN1CC(=O)NC1C(N)=O
Reaction energy: 4.5 ± 0.7 kcal/mol

* * *

Reactant: CNC(=O)Cc1ccc(C#N)cc1
Product: C=C1C=CC(C#N)=CC1.CN=C=O
Reaction energy: 49.8 ± 0.9 kcal/mol

Reactant: CNC(=O)Cc1ccc(C#N)cc1
Product: CN=C=O.Cc1ccc(C#N)cc1
Reaction energy: 17.4 ± 0.9 kcal/mol

Reactant: CNC(=O)Cc1ccc(C#N)cc1
Product: CN1C(=O)CC2=CC=C(C#N)CC21
Reaction energy: 16.8 ± 0.9 kcal/mol

Reactant: CNC(=O)Cc1ccc(C#N)cc1
Product: C=N.N#Cc1ccc(C[C]O)cc1
Reaction energy: 92.7 ± 0.9 kcal/mol

* * *

Reactant: O=C(CCCO)NCC1CC1
Product: OC1(NCC2CC2)CCCO1
Reaction energy: 12.7 ± 0.8 kcal/mol

Reactant: O=C(CCCO)NCC1CC1
Product: CCC1CN1C(=O)CCCO
Reaction energy: 9.3 ± 0.8 kcal/mol

Reactant: O=C(CCCO)NCC1CC1
Product: C=CCCNC(=O)CCCO
Reaction energy: -3.9 ± 0.8 kcal/mol

Reactant: O=C(CCCO)NCC1CC1
Product: C=C1CC1.N=C(O)CCCO
Reaction energy: 44.7 ± 0.8 kcal/mol

Reactant: O=C(CCCO)NCC1CC1
Product: CCCO.O=C=NCC1CC1
Reaction energy: 20.7 ± 0.8 kcal/mol

Reactant: O=C(CCCO)NCC1CC1
Product: C=O.CCC(=O)NCC1CC1
Reaction energy: 21.5 ± 0.8 kcal/mol

* * *

Reactant: C#CCC(=O)NC
Product: C#CC/C(O)=N\C
Reaction energy: 16.4 ± 0.5 kcal/mol

Reactant: C#CCC(=O)NC
Product: C=C=C.CN=C=O
Reaction energy: 19.1 ± 0.5 kcal/mol

Reactant: C#CCC(=O)NC
Product: C#C/C=C(/O)NC
Reaction energy: 19.4 ± 0.5 kcal/mol

Reactant: C#CCC(=O)NC
Product: C#CC.CN=C=O
Reaction energy: 17.7 ± 0.5 kcal/mol